Calculated barriers (gas phase, electronic energies; closed-shell steps only)

Reactant: COC(=O)COC(=O)CSC
Product: COC1=COC(O)(CSC)O1
Barrier: 58 ± 1 kcal/mol

Reactant: COC(=O)COC(=O)CSC
Product: COC(=O)CO/C(O)=C/SC
Barrier: 74 ± 1 kcal/mol

Reactant: COC(=O)COC(=O)CSC
Product: COC(=O)CO.CSC=C=O
Barrier: 80 ± 1 kcal/mol

Reactant: COC(=O)COC(=O)CSC
Product: CO.CSCC(=O)OC=C=O
Barrier: 81 ± 1 kcal/mol

Reactant: COC(=O)COC(=O)CSC
Product: COCC(=O)OC(=O)CSC
Barrier: 91 ± 1 kcal/mol

* * *

Reactant: C=C(C)CC(=O)OCN(C)C
Product: C=C(C)CC=O.C=NC.C=O
Barrier: 64 ± 1 kcal/mol

Reactant: C=C(C)CC(=O)OCN(C)C
Product: CC1=CC(OCN(C)C)OC1
Barrier: 85 ± 1 kcal/mol

Reactant: C=C(C)CC(=O)OCN(C)C
Product: C=C(O)OCN(C)C.C=C=C
Barrier: 87 ± 1 kcal/mol

Reactant: C=C(C)CC(=O)OCN(C)C
Product: C.C#CCC(=O)OCN(C)C
Barrier: 121 ± 1 kcal/mol

* * *

Reactant: COP(=O)(CC(=O)OCC(F)(F)F)OC
Product: COP(O)(=CC(=O)OCC(F)(F)F)OC
Barrier: 54 ± 1 kcal/mol

Reactant: COP(=O)(CC(=O)OCC(F)(F)F)OC
Product: COP1(O)(OC)CC(=O)OC1C(F)(F)F
Barrier: 62 ± 1 kcal/mol

Reactant: COP(=O)(CC(=O)OCC(F)(F)F)OC
Product: COP(=O)(/C=C(\O)OCC(F)(F)F)OC
Barrier: 66 ± 1 kcal/mol

Reactant: COP(=O)(CC(=O)OCC(F)(F)F)OC
Product: COP1(=O)CC(O)(OCC(F)(F)F)CO1
Barrier: 89 ± 1 kcal/mol

Reactant: COP(=O)(CC(=O)OCC(F)(F)F)OC
Product: COP(=O)(OC)C(=O)COCC(F)(F)F
Barrier: 115 ± 2 kcal/mol

* * *

Reactant: CC(=O)CCC(=O)OCCO
Product: CC1(O)CC=C(OCCO)O1
Barrier: 54 ± 1 kcal/mol

Reactant: CC(=O)CCC(=O)OCCO
Product: C=CO.CC(=O)CCC(=O)O
Barrier: 57 ± 1 kcal/mol

Reactant: CC(=O)CCC(=O)OCCO
Product: C=C1CCC(O)(OCCO)O1
Barrier: 58 ± 1 kcal/mol

Reactant: CC(=O)CCC(=O)OCCO
Product: C/C(O)=C/CC(=O)OCCO
Barrier: 74 ± 1 kcal/mol

Reactant: CC(=O)CCC(=O)OCCO
Product: C=COC(=O)CCC(C)=O.O
Barrier: 78 ± 1 kcal/mol

Reactant: CC(=O)CCC(=O)OCCO
Product: CC(=O)C/C=C(\O)OCCO
Barrier: 82 ± 1 kcal/mol

Reactant: CC(=O)CCC(=O)OCCO
Product: C=O.COC(=O)CCC(C)=O
Barrier: 85 ± 1 kcal/mol

Reactant: CC(=O)CCC(=O)OCCO
Product: C.O=C=CCC(=O)OCCO
Barrier: 95 ± 1 kcal/mol

Reactant: CC(=O)CCC(=O)OCCO
Product: C=C=O.CCC(=O)OCCO
Barrier: 96 ± 1 kcal/mol

* * *

Reactant: CC(=O)OCOC(=O)CN[N+](=O)[O-]
Product: CC(=O)OCOC(=O)C/N=[N+](\[O-])O
Barrier: 41 ± 1 kcal/mol

Reactant: CC(=O)OCOC(=O)CN[N+](=O)[O-]
Product: CC(=O)OCOC(=O)C=N.O=NO
Barrier: 48 ± 1 kcal/mol

Reactant: CC(=O)OCOC(=O)CN[N+](=O)[O-]
Product: C=N.CC(=O)OCOC(=O)ON=O
Barrier: 73 ± 1 kcal/mol

Reactant: CC(=O)OCOC(=O)CN[N+](=O)[O-]
Product: CC(=O)OCOC(=O)CO[N+](=N)[O-]
Barrier: 77 ± 1 kcal/mol

Reactant: CC(=O)OCOC(=O)CN[N+](=O)[O-]
Product: CC(=O)OCOOC(=O)CNN=O
Barrier: 96 ± 1 kcal/mol

* * *

Reactant: COP(=O)(OC)OCC(=O)OCS(C)(=O)=O
Product: COP(=O)(OC)O/C=C(\O)OCS(C)(=O)=O
Barrier: 52 ± 1 kcal/mol

Reactant: COP(=O)(OC)OCC(=O)OCS(C)(=O)=O
Product: C=S1(=O)COC(O)(COP(=O)(OC)OC)O1
Barrier: 64 ± 1 kcal/mol